[R]CSSCC(F)(F)F: computed barriers for 5 substituents R (electronic energies, gas phase; products apart; closed-shell steps only; lowest routes found; from a machine-learned potential)

R = benzyl: FC(F)(F)CSSCCc1ccccc1 → FC(F)(F)CS.S=CCc1ccccc1

R,barrier / kJ/mol,reaction energy / kJ/mol
H,285 ± 9,134 ± 2
silyl,285 ± 3,133 ± 3
vinyl,290 ± 9,99 ± 3
allyl,307 ± 3,114 ± 3
benzyl,312 ± 4,118 ± 4